Isomers, calculated energies in kcal/mol (electronic energies, gas phase; best shapes found; from a machine-learned potential, ±0.6 kcal/mol)

C=C/C=N/C(C)C=O < C=CC(C=O)/N=C/C < C=C[C@@H]1[C@H]2ON1[C@@H]2C
0.0, 1.2, 80.1

---

COC(=O)/C=C/C=C/CF < COC(=O)[C@H]1[C@H]2[C@H](CF)[C@@H]12 < CO/C(O)=C/C1C=C1CF
0.0, 30.3, 62.1